Lowest calculated barriers found (electronic energies, gas phase; reactants and products apart; closed-shell steps only)

COC(F)C1=CCOC1
→ C=O.F/C=C1\CCOC1: barrier 56.4 ± 0.6 kcal/mol, energy change 18.9 ± 0.6 kcal/mol  (loss of formaldehyde)
→ F[C@H]1OC[C@]12CCOC2: barrier 71.1 ± 2.1 kcal/mol, energy change -0.9 ± 0.6 kcal/mol
→ C=C(CC=O)C(F)OC: barrier 75.3 ± 0.6 kcal/mol, energy change -3.2 ± 0.6 kcal/mol
→ CF.O=CC1=CCOC1: barrier 82.2 ± 0.7 kcal/mol, energy change 10.4 ± 0.6 kcal/mol  (loss of fluoromethane)

---

CCN1[C@H](C)[C@@]1(C)N
→ C=C(N)C(C)NCC: barrier 54.0 ± 0.6 kcal/mol, energy change -12.2 ± 0.6 kcal/mol
→ C=CC(C)(N)NCC: barrier 68.3 ± 0.6 kcal/mol, energy change -6.7 ± 0.6 kcal/mol
→ CCNC(C)C(C)=N: barrier 77.3 ± 0.6 kcal/mol, energy change -13.4 ± 0.6 kcal/mol
→ CCN(CC)C(C)=N: barrier 83.0 ± 0.6 kcal/mol, energy change -18.3 ± 0.6 kcal/mol
→ C.CCN1C(=N)C1C: barrier 99.5 ± 0.6 kcal/mol, energy change 22.3 ± 0.6 kcal/mol  (loss of methane)

---

C#C/C(O)=C/N.CNSN=S
→ CNSN1SC=C=C(O)C1N: barrier 4.4 ± 0.8 kcal/mol, energy change -22.4 ± 0.8 kcal/mol  ([4+2] cycloaddition)

---

FC1=CC(Cl)O1
→ O=C(F)/C=C/Cl: barrier 16.2 ± 0.4 kcal/mol, energy change -40.5 ± 0.4 kcal/mol  (ring opening)
→ FC1(Cl)C=CO1: barrier 61.0 ± 0.4 kcal/mol, energy change 0.3 ± 0.4 kcal/mol  ([1,3] shift of a group)
→ FC1=[O+][C-](Cl)C1: barrier 67.1 ± 0.4 kcal/mol, energy change 37.2 ± 0.4 kcal/mol  ([1,2] hydrogen shift)
→ C#CF.O=CCl: barrier 78.6 ± 0.4 kcal/mol, energy change 28.0 ± 0.4 kcal/mol  (retro-[2+2] cycloaddition)

---

CO[C@](C)(S)[C@@H](CN)CN=S
→ CO[C@]1(C)SSNC[C@@H]1CN: barrier 27.6 ± 2.1 kcal/mol, energy change -37.1 ± 2.1 kcal/mol
→ C=NS.COC(C)(S)/C=C/N: barrier 31.6 ± 2.1 kcal/mol, energy change 6.3 ± 2.1 kcal/mol
→ CC(=S)C(CN)CN=S.CO: barrier 36.9 ± 2.1 kcal/mol, energy change 13.8 ± 2.1 kcal/mol  (loss of methanol)
→ C=C(OC)C(CN)CN=S.S: barrier 49.8 ± 2.1 kcal/mol, energy change 16.9 ± 2.1 kcal/mol  (loss of hydrogen sulfide)
→ CO[C@](C)(S)[C@H](/C=N/S)CN: barrier 50.9 ± 2.1 kcal/mol, energy change -17.6 ± 2.1 kcal/mol  ([1,3] hydrogen shift)

---

CCO/C(F)=N/C
→ C=C.CNC(=O)F: barrier 42.4 ± 0.5 kcal/mol, energy change -1.7 ± 0.5 kcal/mol  (loss of ethylene)
→ CCN(C)C(=O)F: barrier 57.0 ± 0.5 kcal/mol, energy change -23.0 ± 0.5 kcal/mol  ([1,3] shift of a group)
→ C/N=C(/O)F.C=C: barrier 66.0 ± 0.5 kcal/mol, energy change 18.2 ± 0.5 kcal/mol  (loss of ethylene)

---

C[C@H]1CC2=C=C(C1)N[C@@H](S)C2
→ CC1CC23CC(S)[NH+]4[C-]2C43C1: barrier 0.8 ± 0.8 kcal/mol, energy change -23.6 ± 0.8 kcal/mol

---

COC(N)=C=C=O
→ COC(=N)C=C=O: barrier 44.2 ± 0.5 kcal/mol, energy change -8.8 ± 0.5 kcal/mol  ([1,3] hydrogen shift)
→ CC(=C=O)C(N)=O: barrier 52.5 ± 0.5 kcal/mol, energy change -31.6 ± 0.5 kcal/mol  ([1,3] shift of a group)
→ CO.N=C=C=C=O: barrier 56.7 ± 0.5 kcal/mol, energy change 24.7 ± 0.5 kcal/mol  (loss of methanol)
→ C=O.NC#CC=O: barrier 62.9 ± 0.5 kcal/mol, energy change 38.2 ± 0.5 kcal/mol  (loss of formaldehyde)